Lowest calculated barriers found (gas phase, electronic energies; reactants and products apart; closed-shell steps only)

CN/C=C/C(C)NC

| product | barrier (kcal/mol) | reaction energy (kcal/mol) |
|---|---|---|
| C/C=C/CNC.C=N | 54.5 ± 0.6 | 21.8 ± 0.6 |
| C/C=C\CNC.C=N | 60.9 ± 0.6 | 23.2 ± 0.6 |
| C/N=C/CC(C)NC | 66.6 ± 0.6 | -3.1 ± 0.6 |
| CN[C@@H]1C[C@H](C)N1C | 71.4 ± 0.6 | 3.4 ± 0.6 |

---

CC1=C[C@@H]2C(=C1F)O[C@@]2(C)O

| product | barrier (kcal/mol) | reaction energy (kcal/mol) |
|---|---|---|
| CC1=C(F)[C@]2(C=C1)O[C@@]2(C)O | 18.6 ± 0.8 | -12.2 ± 0.8 |
| CC(=O)C1C=C(C)C(F)=C1O | 19.1 ± 0.8 | -33.5 ± 0.8 |
| C/C(=C/C=C(\C)O)C(F)=C=O | 20.8 ± 0.8 | -3.2 ± 0.8 |
| CC1=C(F)[C@@H]2O[C@@](C)(O)C2=C1 | 41.4 ± 0.8 | 1.9 ± 0.8 |

---

CCC(=C=O)C1COC1

| product | barrier (kcal/mol) | reaction energy (kcal/mol) |
|---|---|---|
| CC[C@@]12C[C@@H]1COC2=O | 54.3 ± 0.4 | -41.8 ± 0.4 |
| CCC1=CCOCC1=O | 64.4 ± 0.5 | -31.5 ± 0.4 |
| C=CC(=C=O)CC.C=O | 68.7 ± 0.4 | 4.3 ± 0.4 |
| C1=COC1.CCC#CO | 77.5 ± 0.4 | 57.1 ± 0.4 |
| C=C(CO)C(=C=O)CC | 84.5 ± 0.4 | -16.1 ± 0.4 |

---

CC/C(=C\C(C)(O)CO)NC

| product | barrier (kcal/mol) | reaction energy (kcal/mol) |
|---|---|---|
| C=O.CCC(/C=C(\C)O)NC | 60.3 ± 0.8 | 24.9 ± 0.8 |
| CC/C(CC(C)(O)CO)=N\C | 61.6 ± 0.8 | -8.1 ± 0.8 |
| C=C(/C=C(\CC)NC)CO.O | 70.1 ± 0.8 | 14.7 ± 0.8 |
| CC[C@@H](NC)[C@@H]1O[C@@]1(C)CO | 78.5 ± 0.8 | 15.0 ± 0.8 |
| C.C/C=C(/C=C(/O)CO)NC | 81.4 ± 0.8 | 19.3 ± 0.8 |
| C/C=C(\C=C(/C)O)NC.CO | 82.7 ± 0.8 | 21.8 ± 0.8 |
| CC[C@@H](NC)[C@@H]1OC[C@@]1(C)O | 84.0 ± 0.8 | 16.2 ± 0.8 |
| CC/C(=C\C(C)=O)NC.CO | 89.5 ± 0.8 | 5.8 ± 0.8 |

---

C#CC(CC)OC(C)=O

| product | barrier (kcal/mol) | reaction energy (kcal/mol) |
|---|---|---|
| CCC=C=COC(C)=O | 42.9 ± 0.4 | 1.3 ± 0.4 |
| C=C.C=C=COC(C)=O | 60.2 ± 0.4 | 29.2 ± 0.4 |
| CCC1C=C1OC(C)=O | 66.0 ± 0.4 | 23.0 ± 0.4 |
| C#CC(CC)OC(=C)O | 74.7 ± 0.4 | 28.2 ± 0.4 |
| CCC1=C=CC(C)(O)O1 | 96.5 ± 2.0 | 40.0 ± 0.4 |

---

CC(O)(O)CO.O=CC(=O)C=O

| product | barrier (kcal/mol) | reaction energy (kcal/mol) |
|---|---|---|
| CC(O)(CO)OC(O)(C=O)C=O | 33.3 ± 0.6 | -19.2 ± 0.5 |

---

C=C1CN(C)CC(C)(C)C1O

| product | barrier (kcal/mol) | reaction energy (kcal/mol) |
|---|---|---|
| C=C(C)C(O)C(C)(C)/C=N/C | 61.4 ± 0.8 | 9.0 ± 0.8 |
| C=C(C=O)CN(C)CC(C)C | 90.1 ± 0.8 | 11.0 ± 0.8 |
| C=CCN(C)CC(C)(C)C=O | 93.7 ± 0.8 | 16.5 ± 0.8 |
| CN1C[C@@H]2CC[C@@](C)(C1)[C@@H]2O | 121.3 ± 0.8 | 76.8 ± 0.8 |
| C#CCN(C)CC(C)(C)[CH-][OH2+] | 130.1 ± 0.8 | 112.1 ± 0.8 |

---

CC1ON1C.O=C(Cl)C1=NS1

| product | barrier (kcal/mol) | reaction energy (kcal/mol) |
|---|---|---|
| CN1OC1(C)NC(=S)C(=O)Cl | 24.1 ± 2.1 | -62.0 ± 0.8 |
| CC1OC2(C(=O)Cl)N=S2N1C | 32.4 ± 2.3 | -54.0 ± 0.8 |